Calculated start, saddle point and product (gas phase, no zero-point energy; ±0.03 eV)

CC[C@@H]1CN([C@@H](C)O)S1 → CC=O.CCC1CNS1 (loss of acetaldehyde)

Reactant (Å):
C -2.37 -1.82 1.56
C -0.90 -1.43 1.48
C -0.46 -1.17 0.06
C 0.90 -0.52 -0.19
N 0.44 0.31 -1.33
C 1.01 1.63 -1.53
C 1.25 2.47 -0.29
O 2.25 1.47 -2.17
S -1.25 0.27 -0.78
H -3.00 -1.02 1.17
H -2.67 -2.01 2.59
H -2.57 -2.72 0.97
H -0.28 -2.24 1.88
H -0.71 -0.55 2.08
H -0.61 -2.05 -0.57
H 1.17 0.09 0.68
H 1.72 -1.18 -0.45
H 0.29 2.15 -2.18
H 0.36 2.50 0.33
H 2.08 2.06 0.28
H 1.51 3.48 -0.59
H 2.10 0.86 -2.90

Transition state (Å), 1.70 eV above it:
C -2.45 -1.92 1.26
C -1.01 -1.43 1.32
C -0.44 -1.19 -0.06
C 0.89 -0.44 -0.15
N 0.49 0.48 -1.26
C 1.09 1.91 -1.39
C 1.64 2.45 -0.09
O 1.98 1.57 -2.35
S -1.25 0.15 -1.03
H -3.09 -1.19 0.76
H -2.85 -2.08 2.26
H -2.53 -2.86 0.71
H -0.38 -2.16 1.83
H -0.96 -0.50 1.88
H -0.44 -2.11 -0.65
H 1.06 0.14 0.76
H 1.77 -1.02 -0.40
H 0.23 2.52 -1.72
H 0.88 2.51 0.69
H 2.48 1.85 0.25
H 2.00 3.46 -0.28
H 1.16 0.44 -2.24

Product (Å), at +0.44 eV:
C -2.24 -2.61 1.40
C -0.95 -1.80 1.36
C -0.65 -1.28 -0.02
C 0.44 -0.21 -0.19
N -0.28 0.67 -1.16
C 1.92 2.45 -1.61
C 1.88 3.07 -0.25
O 2.61 1.50 -1.90
S -1.84 -0.06 -0.72
H -3.09 -1.99 1.10
H -2.44 -2.98 2.40
H -2.19 -3.46 0.72
H -0.11 -2.41 1.69
H -1.02 -0.95 2.04
H -0.52 -2.10 -0.73
H 0.57 0.34 0.74
H 1.41 -0.54 -0.55
H 1.26 2.91 -2.36
H 0.85 3.03 0.12
H 2.55 2.55 0.43
H 2.16 4.12 -0.33
H -0.06 0.34 -2.10

Changing bonds at start, saddle and product (Å; atoms numbered as listed): N5–C6 1.46, 1.55, 2.86; O8–H22 0.96, 1.40, 2.92; N5–H22 2.35, 1.19, 1.02